Computed activation energies (electronic energies, gas phase; ±0.8 kcal/mol)

product, barrier (kcal/mol)

From O=C([C@@H]1CN1)[C@@H](O)C[C@@H](O)F
O[C@H]1C[C@H](F)O[C@]1(O)[C@@H]1CN1	42.2
C=[NH+]/C=C(\[O-])[C@@H](O)C[C@@H](O)F	42.9
F.O=C([C@@H]1CN1)[C@@H](O)/C=C/O	61.0
O/C(C[C@@H](O)F)=C(/O)[C@@H]1CN1	73.7
C[C@H](O)C(=O)[C@@H]1CN1.O=CF	93.4
CC(O)F.O=CC(=O)C1CN1	97.0